Lowest calculated barriers found (electronic energies, gas phase; products apart; machine-learned potential)

C=C=C(C)BN=N

| product | barrier (eV) | reaction energy (eV) | kind |
|---|---|---|---|
| C=C/C(C)=[BH-]\[N+]#N | 0.98 ± 0.02 | -1.48 ± 0.02 | [1,5] hydrogen shift |
| BC(C)=C=C.N#N | 0.99 ± 0.02 | -1.27 ± 0.02 | loss of nitrogen |

* * *

CN(C)N1CC1=N

| product | barrier (eV) | reaction energy (eV) | kind |
|---|---|---|---|
| C=NN(C)C.[C-]#[NH+] | 1.34 ± 0.02 | 0.01 ± 0.02 | retro-[2+1] cycloaddition |
| C=NC.NC1=NC1 | 2.08 ± 0.02 | -0.34 ± 0.02 |  |

* * *

N#CCc1c[nH]c(=O)nc1N

| product | barrier (eV) | reaction energy (eV) | kind |
|---|---|---|---|
| N#CCc1cnc(O)nc1N | 1.59 ± 0.03 | -0.08 ± 0.03 | [1,3] hydrogen shift |
| N#CCc1c[nH]c(=O)[nH]c1=N | 1.89 ± 0.03 | 0.05 ± 0.03 | [1,3] hydrogen shift |
| N#CCC1C=[NH+]C([O-])=NC1=N | 3.50 ± 0.03 | 1.80 ± 0.03 | [1,3] hydrogen shift |

* * *

CN1[NH2+][BH-]1[SiH](C)CO

| product | barrier (eV) | reaction energy (eV) | kind |
|---|---|---|---|
| CN(BN)[SiH](C)CO | 1.36 ± 0.02 | -3.74 ± 0.02 |  |
| C[NH+]1N[BH-]1[SiH](C)CO | 1.70 ± 0.02 | -0.10 ± 0.02 |  |
| CN1BN1.C[SiH2]CO | 2.59 ± 0.02 | 1.17 ± 0.02 |  |
| CN1[NH2+][BH-]1C[SiH](C)O | 3.03 ± 0.09 | -2.36 ± 0.02 |  |

* * *

CC1(C)C(=S)NC2=C1C2

| product | barrier (eV) | reaction energy (eV) | kind |
|---|---|---|---|
| C=C1[C]NC(=S)C1(C)C | 0.25 ± 0.03 | -0.97 ± 0.03 | ring opening |
| CC1(C)C(S)=NC2=C1C2 | 1.97 ± 0.03 | 0.71 ± 0.03 | [1,3] hydrogen shift |
| C=C1C=NC(=S)C1(C)C | 2.98 ± 0.03 | -2.24 ± 0.03 |  |
| CC(C)(C=S)C1=CC1=N | 3.34 ± 0.03 | 0.10 ± 0.03 |  |
| C[C@@]12C[C@@]13C[C@H]3NC2=S | 3.88 ± 0.09 | -0.88 ± 0.03 |  |

* * *

O=C1C=COC1=S

| product | barrier (eV) | reaction energy (eV) | kind |
|---|---|---|---|
| O=C/C=C1/OC1=S | 2.01 ± 0.02 | 1.69 ± 0.02 | [1,5] shift of a group |
| O=CC1C(=O)C1=S | 2.45 ± 0.02 | 2.07 ± 0.02 | [1,3] shift of a group |
| OC1=C=COC1=S | 3.58 ± 0.02 | 2.50 ± 0.09 | [1,3] hydrogen shift |

* * *

CC1=C(C(=O)Cl)C1F

| product | barrier (eV) | reaction energy (eV) | kind |
|---|---|---|---|
| CC1(F)C=C1C(=O)Cl | 1.98 ± 0.03 | 0.13 ± 0.02 | [1,3] shift of a group |
| CC1=CC1(F)C(=O)Cl | 2.17 ± 0.02 | -0.02 ± 0.02 | [1,3] shift of a group |
| C=C1C(=C=O)C1F.Cl | 2.17 ± 0.02 | 1.30 ± 0.02 | loss of hydrogen chloride |
| C=C1/C(=C(\O)Cl)C1F | 2.18 ± 0.02 | 0.99 ± 0.02 | [1,5] hydrogen shift |
| C=C1C=C1C(=O)Cl.F | 2.50 ± 0.02 | 1.20 ± 0.02 | loss of hydrogen fluoride |
| CC1=C(F)C1=C=O.Cl | 2.82 ± 0.03 | 2.36 ± 0.03 | loss of hydrogen chloride |
| C=C=C(CF)C(=O)Cl | 2.96 ± 0.02 | -0.47 ± 0.02 |  |

* * *

CC(=O)C1=NNCN1

| product | barrier (eV) | reaction energy (eV) | kind |
|---|---|---|---|
| C=[NH+]/C(N=N)=C(/C)[O-] | 1.54 ± 0.02 | 1.16 ± 0.03 | ring opening |
| CC(=O)C1=N[NH2+]C[N-]1 | 2.62 ± 0.02 | 1.19 ± 0.03 | hydrogen shift |
| CC(=O)C1[N-]NC=[NH+]1 | 2.89 ± 0.03 | 1.22 ± 0.02 | hydrogen shift |
| C/C([O-])=C1\NNC=[NH+]1 | 3.18 ± 0.03 | 1.67 ± 0.02 | hydrogen shift |